Calculated reaction energies (electronic energies, gas phase; reactants and products apart; machine-learned potential)

C#N.N#C/C=C/c1ccco1
→ N#C[C@H]1C=C2OC=C[C@H]2C=N1: ΔE +2.6 ± 0.8 kcal/mol
→ N#C/C=C/C1(C#N)C=CCO1: ΔE +2.6 ± 0.8 kcal/mol
→ C1=CC(c2ccco2)N=CN=1: ΔE +38.1 ± 0.8 kcal/mol
→ N#CN=C=CCc1ccco1: ΔE +15.9 ± 0.8 kcal/mol

* * *

C#N.N#C/C=C\CCO
→ OCCC1C=C=NC=N1: ΔE +31.2 ± 0.6 kcal/mol
→ N=CN=C=C=CCCO: ΔE +31.0 ± 0.6 kcal/mol
→ N#C/C=C\CCOC=N: ΔE -13.9 ± 0.6 kcal/mol
→ OCCC1C=C=NN=C1: ΔE +52.2 ± 0.6 kcal/mol

* * *

C#N.N#C/C=C\c1ccncc1
→ N#C[C@H]1C=C2C=CN=C[C@@H]2C=N1: ΔE +8.7 ± 0.8 kcal/mol
→ C1=CC(c2ccncc2)N=CN=1: ΔE +34.4 ± 0.8 kcal/mol
→ N=CN=C=C=Cc1ccncc1: ΔE +27.9 ± 0.8 kcal/mol
→ N#CC(C#N)/C=C1\C=CN=CC1: ΔE +12.0 ± 0.8 kcal/mol

* * *

C#N.N#C/C=C\C1CCC1
→ C1=CC(C2CCC2)N=CN=1: ΔE +32.6 ± 0.7 kcal/mol

* * *

C#N.C=CC#N
→ C1=CCN=CN=1: ΔE +32.0 ± 0.4 kcal/mol
→ C=C=C=NC=N: ΔE +30.9 ± 0.4 kcal/mol
→ C1=CCC=NN=1: ΔE +51.2 ± 0.4 kcal/mol
→ [C-]#[N+]C(=N)C=C: ΔE +7.7 ± 0.4 kcal/mol
→ CC=C=NC#N: ΔE +8.4 ± 0.4 kcal/mol

* * *

C#N.N#C/C=C\B(O)O
→ OB(O)C1C=C=NC=N1: ΔE +35.1 ± 0.6 kcal/mol
→ N#CN=C=CCB(O)O: ΔE +13.1 ± 0.6 kcal/mol

* * *

C#N.N#C/C=C\[SiH3]
→ N#CC(C=N)C=[SiH2]: ΔE +12.1 ± 0.5 kcal/mol
→ N=C/N=C1/C=C[SiH2]1: ΔE -0.2 ± 0.5 kcal/mol
→ N#CC([SiH3])C=C=N: ΔE -2.2 ± 0.5 kcal/mol

* * *

F.N#C/C=C\O
→ N#CCC(O)F: ΔE -13.7 ± 0.4 kcal/mol
→ N=C(F)/C=C\O: ΔE -10.7 ± 0.4 kcal/mol
→ N#C/C=C\F.O: ΔE +8.9 ± 0.4 kcal/mol
→ N=C=CC(O)F: ΔE +12.8 ± 0.4 kcal/mol
→ N#CC(F)CO: ΔE +0.3 ± 0.4 kcal/mol